Isomers by computed energy, kcal/mol (gas phase, no zero-point energy; best shapes found; from a machine-learned potential, ±0.6 kcal/mol)

isomer,energy
CSCN(C=O)CCF,0
CSCNCC(F)C=O,17
C=NC[C@H](F)[C@@H](O)SC,20
CSCN1C[C@H](F)[C@H]1O,23

isomer,energy
CSC1=C(C)C(C)CC1,0
C=C/C(C)=C(/CC)SC,18
C=CC(SC)/C(C)=C/C,22
C/C=C(\C)C1(SC)CC1,25